Calculated reaction energies (gas phase, no zero-point energy; reactants and products apart; closed-shell steps only; from a machine-learned potential, ±3 kJ/mol)

Reactant: CCC(Br)(SNCF)C(=N)S
Product: CCC(Br)(SNCF)C(N)=S
Reaction energy: -48 kJ/mol

Reactant: CCC(Br)(SNCF)C(=N)S
Product: C=NSC(Br)(CC)C(=N)S.F
Reaction energy: 62 kJ/mol

Reactant: CCC(Br)(SNCF)C(=N)S
Product: C/C=C(/Br)C(=N)S.FC[NH2+][S-]
Reaction energy: 170 kJ/mol

Reactant: CCC(Br)(SNCF)C(=N)S
Product: CCC1(Br)SN(CF)C1=N.S
Reaction energy: 90 kJ/mol

---

Reactant: C/C=C(\C)CF.CN1C=C1N=O
Product: C[C@H]1ON=C2[C@@H](N2C)[C@]1(C)CF
Reaction energy: -279 kJ/mol

Reactant: C/C=C(\C)CF.CN1C=C1N=O
Product: C/C(=C/F)[C@H](C)[C@H]1/C(=N\O)N1C
Reaction energy: -313 kJ/mol

Reactant: C/C=C(\C)CF.CN1C=C1N=O
Product: C/C(=C\CC1/C(=N\O)N1C)CF
Reaction energy: -310 kJ/mol

---

Reactant: CC1(O)CC(=S)SO1
Product: CC(=O)CC(=[SH+])S[O-]
Reaction energy: 37 kJ/mol

Reactant: CC1(O)CC(=S)SO1
Product: CC(=O)CC(=S)SO
Reaction energy: 5 kJ/mol

Reactant: CC1(O)CC(=S)SO1
Product: C=C(O)CC(=S)SO
Reaction energy: 49 kJ/mol

Reactant: CC1(O)CC(=S)SO1
Product: C=C1SS1.CC(=O)O
Reaction energy: 47 kJ/mol

Reactant: CC1(O)CC(=S)SO1
Product: C=C(S)SOC(C)=O
Reaction energy: 34 kJ/mol

Reactant: CC1(O)CC(=S)SO1
Product: CC1(O)C=C(S)SO1
Reaction energy: 44 kJ/mol

Reactant: CC1(O)CC(=S)SO1
Product: C.O=C1CC(=S)SO1
Reaction energy: 23 kJ/mol

---

Reactant: FP1CC1.O=CC(=O)CO
Product: O=CC(=O)COCCPF
Reaction energy: -28 kJ/mol